Calculated reaction energies (gas phase, no zero-point energy; relative to the pair in contact; products in contact; machine-learned potential, ±0.7 kcal/mol)

reaction, reaction energy (kcal/mol)
C=C/C=C\S(C)(=O)=O.[Cl-]>>C=C/C=C\S(=O)[O-].CCl  20.1
C=C/C=C\S(C)(=O)=O.[Cl-]>>C=C/C=C/Cl.CS(=O)[O-]  15.5
C=C/C=C\S(C)(=O)=O.[Cl-]>>C=CCl.[CH-]=CS(C)(=O)=O  63.8